Calculated relative energies of isomers, kJ/mol (gas phase, electronic energies; best shapes found)

CSc1cc(C)[nH]n1 < CSc1cc(C)n[nH]1 < C/C([NH-])=C/C1=N[S+]1C
0, 7 ± 2, 238 ± 2

---

CCC(=N)C(N)CC < CC/C(N)=C(/N)CC < C=C[C@H](N)[C@H](N)CC < CCC(N)C1(N)CC1 < CC[C@H](N)[C@]1([NH3+])[CH-]C1
0, 3 ± 2, 47 ± 2, 61 ± 2, 340 ± 2

---

Fc1cc(OC(F)(F)F)[nH]n1 < Fc1cc(OC(F)(F)F)n[nH]1 < FC1=CC(OC(F)(F)F)N=N1 < N=N/C(F)=C\C(=O)C(F)(F)F
0, 3 ± 3, 122 ± 3, 166 ± 3

---

C=CC1=NCCN1 < C=C=C1NCCN1 < C=C=C(N=C)NC < C=C=C=NCCN
0, 126 ± 2, 182 ± 2, 196 ± 2

---

[SiH3]c1cc(-c2ccncc2)n[nH]1 < [SiH3]c1cc(-c2ccncc2)[nH]n1 < [SiH3]C1=CC(c2ccncc2)N=N1 < [SiH3]C1=C/C(=C2\C=CN=CC2)N=N1
0, 11 ± 4, 142 ± 4, 208 ± 4

---

Cc1cc(C(F)F)n[nH]1 < Cc1cc(C(F)F)[nH]n1 < CC1C=C(C(F)F)N=N1 < C=C1C=C(C(F)F)NN1 < C=C=C/C(=N\N)C(F)F
0, 8 ± 3, 127 ± 3, 148 ± 3, 230 ± 3

---

c1coc(-c2ccn[nH]2)c1 ≈ c1coc(-c2cc[nH]n2)c1 < C1=C(c2ccco2)N=NC1 < C#C/C=C(\O)c1cc[nH]n1
0, 0, 107 ± 3, 138 ± 3

---

CC1(C)NC=CCO1 < CC(C)=N/C=C\CO < C=C(C)OC/C=C\N < CC1(C)[NH2+]C=[C-]CO1
0, 39 ± 2, 71 ± 2, 279 ± 2

---

C[C@H]1C[C@H](OC=N)O[C@@]1(C)P < CC(=P)[C@@H](C)C[C@@H](O)OC=N < C=C(P)[C@@H](C)C[C@@H](O)OC=N < CCCC(OC=N)OC(C)=P
0, 19 ± 3, 41 ± 3, 57 ± 3

---

C=C1C=NCC1 < C=C1[C]NCC1 < C1CC2=C(C2)N1 < C=[NH+][C-]1CC1=C
0, 139 ± 2, 267 ± 2, 327 ± 2